Easiest reactions found, calculated (electronic energies, gas phase; reactants and products apart; closed-shell steps only)

{"reactant": "NNC(=S)Cl.O=C1OC[SiH2]1", "reactions_kcal_mol": [{"product": "N/N=C(\\Cl)SC(=O)[SiH2]CO", "barrier": 16, "reaction_energy": -8, "error": 1}, {"product": "NN(C(=O)[SiH2]CO)C(=S)Cl", "barrier": 31, "reaction_energy": -13, "error": 1}, {"product": "O=C(NNC(=S)Cl)[SiH2]CO", "barrier": 38, "reaction_energy": -22, "error": 1}]}

{"reactant": "C[C@@H]1C[C@@H]1C(=O)C=N", "reactions_kcal_mol": [{"product": "C/C=C\\C=C(/O)C=N", "barrier": 60, "reaction_energy": -1, "error": 2}]}

{"reactant": "CC1C=C(N)NC1", "reactions_kcal_mol": [{"product": "CC1C=C([NH-])[NH2+]C1", "barrier": 57, "reaction_energy": 36, "error": 1, "type": "[1,3] hydrogen shift"}, {"product": "CC1CNC(=N)C1", "barrier": 62, "reaction_energy": -11, "error": 1, "type": "[1,3] hydrogen shift"}, {"product": "C=[NH+][C-](N)/C=C/C", "barrier": 72, "reaction_energy": 42, "error": 2, "type": "ring opening"}, {"product": "C.NC1=NCC=C1", "barrier": 73, "reaction_energy": 4, "error": 1, "type": "loss of methane"}, {"product": "CC1CN=C(N)C1", "barrier": 77, "reaction_energy": -13, "error": 1}]}

{"reactant": "FC(=S)C1COC1", "reactions_kcal_mol": [{"product": "C=CC(F)=S.C=O", "barrier": 49, "reaction_energy": 6, "error": 2, "type": "retro-[2+2] cycloaddition"}, {"product": "F[C@@]12COC[C@@H]1S2", "barrier": 56, "reaction_energy": -13, "error": 2}, {"product": "FC(S)=C1COC1", "barrier": 64, "reaction_energy": 11, "error": 1, "type": "[1,3] hydrogen shift"}, {"product": "F.S=C=C1COC1", "barrier": 65, "reaction_energy": 24, "error": 1, "type": "loss of hydrogen fluoride"}, {"product": "C=C(CO)C(F)=S", "barrier": 74, "reaction_energy": -15, "error": 1}]}

{"reactant": "CC(O)([SiH3])CCNC=O", "reactions_kcal_mol": [{"product": "CC1(O)CCNCO[SiH2]1", "barrier": 40, "reaction_energy": -22, "error": 1}, {"product": "CC(O)([SiH3])CC/N=C/O", "barrier": 50, "reaction_energy": 13, "error": 1, "type": "[1,3] hydrogen shift"}, {"product": "C=CC(C)(O)[SiH3].N=CO", "barrier": 65, "reaction_energy": 32, "error": 1}, {"product": "C/C([SiH3])=C\\CNC=O.O", "barrier": 68, "reaction_energy": 11, "error": 1, "type": "loss of water"}, {"product": "C.O=CNCCC(=O)[SiH3]", "barrier": 87, "reaction_energy": 10, "error": 1, "type": "loss of methane"}, {"product": "CC(O)([SiH3])CCN.[C-]#[O+]", "barrier": 87, "reaction_energy": 18, "error": 1, "type": "loss of carbon monoxide"}, {"product": "CC(=O)[SiH3].CCNC=O", "barrier": 92, "reaction_energy": 14, "error": 1}, {"product": "CCC(C)(O)[SiH3].N=C=O", "barrier": 99, "reaction_energy": 8, "error": 1, "type": "loss of isocyanic acid"}, {"product": "C=NC=O.CC(C)(O)[SiH3]", "barrier": 103, "reaction_energy": 35, "error": 1}]}

{"reactant": "CC1=NC(=O)[C@@H]1[C@H](N)[C@@H](C)N", "reactions_kcal_mol": [{"product": "C/C(=C/[C@H](N)[C@@H](C)N)N=C=O", "barrier": 31, "reaction_energy": -16, "error": 1, "type": "ring opening"}, {"product": "CC(=[NH2+])[C@@H](N)[C@H]1C([O-])=N[C@@H]1C", "barrier": 41, "reaction_energy": 31, "error": 1, "type": "[1,4] hydrogen shift"}, {"product": "CC#N.C[C@@H](N)[C@@H](N)C=C=O", "barrier": 50, "reaction_energy": 9, "error": 1, "type": "retro-[2+2] cycloaddition"}, {"product": "C=C1N=C(O)[C@@H]1[C@H](N)[C@@H](C)N", "barrier": 96, "reaction_energy": 13, "error": 1, "type": "[1,5] hydrogen shift"}]}

{"reactant": "C[C@@]1(F)C[C@@]1(C)F", "reactions_kcal_mol": [{"product": "C=C(C)C(C)(F)F", "barrier": 57, "reaction_energy": -17, "error": 1}, {"product": "C=C1CC1(C)F.F", "barrier": 70, "reaction_energy": 26, "error": 1, "type": "loss of hydrogen fluoride"}, {"product": "CC1=CC1(C)F.F", "barrier": 73, "reaction_energy": 28, "error": 1, "type": "loss of hydrogen fluoride"}, {"product": "C=C(F)C(C)(C)F", "barrier": 82, "reaction_energy": -11, "error": 2}, {"product": "C[C@]12C[C@@]1(F)C2.F", "barrier": 96, "reaction_energy": 38, "error": 1, "type": "loss of hydrogen fluoride"}]}

{"reactant": "O=CCC1CNNCS1", "reactions_kcal_mol": [{"product": "C=NNCC(S)CC=O", "barrier": 41, "reaction_energy": 7, "error": 1}, {"product": "O/C=C/C1CNNCS1", "barrier": 72, "reaction_energy": 4, "error": 1, "type": "[1,3] hydrogen shift"}, {"product": "N=CC(CC=O)SCN", "barrier": 75, "reaction_energy": -14, "error": 1}, {"product": "C=NNCSCCC=O", "barrier": 106, "reaction_energy": 11, "error": 1}]}

{"reactant": "C=CC(C)CSC1CC1", "reactions_kcal_mol": [{"product": "C=CC(C)CSC(=C)C", "barrier": 73, "reaction_energy": -10, "error": 2}]}

{"reactant": "CNOCC(C)SNF", "reactions_kcal_mol": [{"product": "C=N.CC(CO)SNF", "barrier": 61, "reaction_energy": -15, "error": 1}, {"product": "CC(C=O)SNF.CN", "barrier": 77, "reaction_energy": -23, "error": 2, "type": "loss of methylamine"}, {"product": "C/C=C\\ONC.FNS", "barrier": 81, "reaction_energy": 26, "error": 1}]}

{"reactant": "C[C@@](O)(C1CCC1)[C@@H](N)NO", "reactions_kcal_mol": [{"product": "C1CCC1.CC(=O)C(N)NO", "barrier": 85, "reaction_energy": 16, "error": 1}, {"product": "C.NC(NO)C(=O)C1CCC1", "barrier": 94, "reaction_energy": 11, "error": 1, "type": "loss of methane"}, {"product": "C/C(O)=C(\\N)NO.C1CCC1", "barrier": 108, "reaction_energy": 27, "error": 1}]}

{"reactant": "C=C1C2=CC12.COC(N)(O)Br", "reactions_kcal_mol": [{"product": "C=C1C=CC1Br.COC(N)=O", "barrier": -10, "reaction_energy": -84, "error": 1}]}